Lowest calculated barriers found (gas phase, electronic energies; products apart; machine-learned potential)

product, barrier, reaction energy (kcal/mol)

Start: CC(C#CF)/C=C/N
C[C@@H]1/C(=C\F)[C@@H]1C=N	46.9 ± 0.6	-14.8 ± 0.6
C[C@@H]1/C(=C\F)[C@H]1C=N	54.0 ± 0.6	-15.9 ± 0.6
C[C@@H]1C2=C(F)[C@@H](N)[C@H]21	54.1 ± 2.1	24.9 ± 0.6
CC1=CC(N)C(F)=C1	54.6 ± 0.6	-46.8 ± 0.6
CC1=C(F)C(N)C=C1	61.6 ± 0.6	-46.5 ± 0.6
CC(C#CF)CC=N	67.9 ± 0.6	-2.2 ± 0.6
Start: C/C=C(/CC)C(C)(O)OCBr
C=O.CC/C(=C(\C)O)C(C)Br	32.5 ± 0.8	13.1 ± 0.8
C=C/C(CC)=C(/C)OCBr.O	72.7 ± 0.8	20.0 ± 0.8
C=CC(CC)(CBr)C(C)(O)O	105.3 ± 2.1	-4.3 ± 0.8
Start: CC1CC2=C(C2)N=N1
C=C1C/C1=N/N=C/C	24.8 ± 0.6	-15.4 ± 0.6
CC1=NN=C2CC2C1	37.3 ± 0.6	-32.6 ± 0.6
CC1C=C2CC2=NN1	41.1 ± 0.6	-7.1 ± 0.6
C[C@@H]1[C@H]2[C@@H]3CC3=NN21	44.1 ± 0.6	9.1 ± 0.6
CC1=NN2[C@@H]3C[C@@]32C1	54.6 ± 0.6	-18.4 ± 0.6
CC12CC=NN=C1C2	57.2 ± 0.6	-29.1 ± 0.6
Start: CC(N=C=O)OC=S
C/C=N/C(=O)SC=O	20.9 ± 0.6	3.1 ± 0.6
C=CN=C=O.O=CS	44.4 ± 0.6	17.3 ± 0.6
C/C=N/C=O.O=C=S	47.9 ± 0.6	-3.3 ± 0.6
CC1=NC(=O)SCO1	59.0 ± 0.6	-3.5 ± 0.6
C=COC=S.N#CO	61.7 ± 0.7	47.9 ± 0.6
Start: CC1=C(C(N)=S)SOC1
C=C1COS/C1=C(\N)S	32.6 ± 0.6	17.3 ± 0.6
CC1=C(C(=N)S)SOC1	38.5 ± 0.6	11.7 ± 0.6
CC(C=O)C1=C(N)SS1	42.7 ± 0.6	-2.5 ± 0.6
CC12COSC1=C(N)S2	43.6 ± 0.6	21.3 ± 0.6
CC1CO[S+]2SC([NH-])=C12	55.5 ± 0.7	24.6 ± 0.6
CC1=COS/C1=C(\N)S	57.8 ± 0.6	8.7 ± 0.6
CC(C=O)C(=S)C(N)=S	58.1 ± 2.1	-11.5 ± 0.7
Start: CC(=O)CC(N)CCl
C/C(O)=C/C(N)CCl	49.1 ± 0.6	6.2 ± 0.6
C[C@@]1(O)C[C@@H](CCl)N1	54.9 ± 0.6	17.0 ± 0.6
C=C(N)CC(C)=O.Cl	61.3 ± 0.6	13.5 ± 0.6
CC(=O)CCC(N)Cl	62.0 ± 0.6	-4.3 ± 0.6
CC(=O)CC([NH3+])[CH-]Cl	66.2 ± 0.6	58.5 ± 0.6
C/C(O)=C\C(N)CCl	67.5 ± 0.6	13.5 ± 0.6
C=C(O)CC(N)CCl	70.8 ± 0.6	13.7 ± 0.6
C.O=C1CC(CCl)N1	92.4 ± 0.6	11.9 ± 0.6